Easiest reactions found, calculated (gas phase, no zero-point energy; relative to separate molecules; products apart, ions in contact; closed-shell steps only; machine-learned potential)

product, barrier, reaction energy (kJ/mol)

From CC(C)NC=S.CNN1BC1C
C/C=[N+](/NC)[BH-](C)C(C)NC=S	288 ± 4	-157 ± 4

* * *

From CCNC(C)/C=N/C
CCN1[C@H](C)[C@H]1NC	268 ± 9	63 ± 2
C=C/C=N/C.CCN	293 ± 2	74 ± 2

* * *

From CBC1=CCN1
C=CC(=N)BC	123 ± 2	-51 ± 2  (ring opening)
C/[BH-]=C1\CC=[NH+]1	169 ± 2	50 ± 2  ([1,2] hydrogen shift)
CBC1C=NC1	307 ± 9	-9 ± 2
CBC1=CC=N1.[H][H]	374 ± 2	249 ± 2  (loss of hydrogen)

* * *

From C/N=C1\CC1=O.N/C(C=O)=C\S
C=N[C@]1([C@](N)(C=O)CS)CC1=O	122 ± 4	-96 ± 4  (addition)
C/N=C1\CC1(O)N/C(C=O)=C\S	128 ± 4	-112 ± 4  (addition)

* * *

From C/C(=C/NC=S)CN
CC1(CN)[CH-][NH+]=CS1	166 ± 2	141 ± 3  (ring closure (ring of 5))
C=C(C)/C=N/C=S.N	171 ± 2	88 ± 2  (loss of ammonia)
C/C(=C/N=C/S)CN	186 ± 2	53 ± 2  ([1,3] hydrogen shift)
CC(/C=N/C=S)CN	339 ± 2	49 ± 2  ([1,3] hydrogen shift)
CC(/C=N\CS)=C\N	341 ± 2	60 ± 2

* * *

From CC[C@H]1C[C@](C)(O)C(=S)S1
CC[C@H]1C[C@]2(C)O[C@]2(S)S1	214 ± 3	88 ± 3
CC[C@H](S)C[C@]1(C)OC1=S	282 ± 3	146 ± 3
C=C1CC(CC)SC1=S.O	291 ± 3	63 ± 3  (loss of water)
CC/C=C/C(C)(O)C(=S)S	299 ± 9	99 ± 3
C/C=C/CC(C)(O)C(=S)S	300 ± 3	92 ± 3
CCC(=S)CC(C)(O)C=S	307 ± 3	106 ± 3
CCC(CC(C)=O)SC=S	351 ± 3	49 ± 3
C.CCC1CC(=O)C(=S)S1	391 ± 3	64 ± 3  (loss of methane)
CCC(C)SC(=S)C(C)=O	397 ± 3	46 ± 3

* * *

From CC#CSC=C=C(C)C
C#CC(C)(C)C(C)=C=S	107 ± 3	-39 ± 3  ([3,3] sigmatropic shift)

* * *

From CC[C@]1(F)CC=C(C)[C@H]1F
CCC1=CC=C(C)C1F.F	256 ± 3	60 ± 3  (loss of hydrogen fluoride)
CCC1(F)C=CC(C)=C1.F	258 ± 3	59 ± 3  (loss of hydrogen fluoride)
CC[C@@]1(F)C=C(C)[C@H](F)C1	272 ± 3	-15 ± 3  ([1,3] shift of a group)

* * *

From BrCCC1=CS1.CSNC=O
C/[S+]=N\C=O.C=C([S-])CCBr	133 ± 9	16 ± 9
CSN[C@H](O)[C@H]1S/C1=C/CBr	138 ± 3	-113 ± 3  (addition)

* * *

From C/C=C/N=C(\C)SC
CS[C@]1(C)N=C[C@H]1C	176 ± 2	53 ± 2  (ring closure (ring of 4))
C=C(/N=C\CC)SC	186 ± 2	40 ± 2  ([1,5] hydrogen shift)
C=C(/N=C/CC)SC	275 ± 2	33 ± 2  ([1,5] hydrogen shift)
C/C=N\C=C\C.C=S	483 ± 2	150 ± 2

* * *

From CO/N=C1/N[C@H]2C[C@@]2(C)O1
C=C(C)/C=[NH+]\C([O-])=N\OC	164 ± 3	43 ± 3
CONC(=O)NC1C=C1C	276 ± 3	64 ± 3
C=C1CC1N/C(O)=N/OC	318 ± 3	60 ± 3
CON=C=N[C@H]1C[C@@]1(C)O	360 ± 3	93 ± 3

* * *

From NN/C(=N/O)C(F)=S
N#CNN.OC(F)=S	167 ± 2	-111 ± 2
F.NNC(=C=S)N=O	173 ± 2	139 ± 2  (loss of hydrogen fluoride)
F.NNc1[c-][s+]on1	174 ± 2	106 ± 2  (loss of hydrogen fluoride)
N/N=C(/NO)C(F)=S	192 ± 2	-4 ± 2  ([1,3] hydrogen shift)
NN[C@]1(N=O)S[C@@H]1F	239 ± 9	94 ± 2